Computed reactions, easiest found (gas phase, no zero-point energy; products apart)

Reactant: CPN(O)C(C)C
Product: C/P=N/C(C)C.O
Barrier: 49.2 ± 0.5 kcal/mol
Reaction energy: -24.9 ± 0.5 kcal/mol

Reactant: CPN(O)C(C)C
Product: CPN=C(C)C.O
Barrier: 50.7 ± 0.5 kcal/mol
Reaction energy: -29.7 ± 0.5 kcal/mol

Reactant: CPN(O)C(C)C
Product: CC(C)N=[PH](C)O
Barrier: 53.2 ± 2.1 kcal/mol
Reaction energy: -50.2 ± 0.5 kcal/mol

Reactant: CPN(O)C(C)C
Product: C.CC(C)[N+]([O-])=P
Barrier: 54.0 ± 0.5 kcal/mol
Reaction energy: 15.3 ± 0.5 kcal/mol